Calculated barriers for different R in [R]C([O-])CC=C (gas phase, electronic energies; products in contact; lowest routes found; machine-learned potential)

R = cyclobutyl: C=CCC([O-])C1CCC1 → C=CC1CCC1.C=C[O-]

barrier, reaction energy (kcal/mol)
R = 4-chlorophenyl, 50.2 ± 0.9, 1.7 ± 0.8
R = methoxy, 54.8 ± 0.3, 10.1 ± 0.3
R = methoxymethyl, 47.3 ± 0.3, 1.5 ± 0.3
R = 4-cyanophenyl, 52.0 ± 1.0, 3.4 ± 0.9
R = difluoromethyl, 50.8 ± 0.6, 5.4 ± 0.6
R = isopropyl, 47.0 ± 0.3, 0.4 ± 0.3
R = tert-butyl, 46.9 ± 0.4, -0.9 ± 0.4
R = cyclobutyl, 51.2 ± 0.5, 3.6 ± 0.4
R = 2-furyl, 49.1 ± 0.4, -2.5 ± 0.4
R = 4-pyridyl, 49.5 ± 0.8, 2.3 ± 0.8
R = 4-methylphenyl, 49.6 ± 0.5, 0.0 ± 0.5
R = 4-fluorophenyl, 52.0 ± 0.9, 0.3 ± 0.8
R = cyclopropyl, 52.1 ± 0.3, -1.0 ± 0.3
R = 4-(trifluoromethyl)phenyl, 51.8 ± 1.1, 1.6 ± 1.1